Calculated reactions (gas phase, no zero-point energy; relative to the pair in contact; products in contact; from a machine-learned potential)

reactant: C[C:2](=O)[O:1]C(=O)CC=O.[Br-:3]
product: C[C:2](=O)[Br:3].O=CCC(=O)[O-:1]
bonds: broken O1–C2; formed C2–Br3
barrier: 0.99 ± 0.04 eV
reaction energy: 0.93 ± 0.04 eV

reactant: COCC[C:1](=O)[O:2]C(C)=O.[Cl-:3]
product: CC([O-])=[O:2].COCC[C:1](=O)[Cl:3]
bonds: broken C1–O2; formed C1–Cl3
barrier: 1.15 ± 0.03 eV
reaction energy: 0.65 ± 0.03 eV

reactant: COCC[C:1](=O)[O:2]C(C)=[O:3].O=[N+:4]=O
product: CC(=[O:2])[O:3][N+:4](=O)[O-].COCC[C:1]#[O+]
bonds: broken C1–O2; formed O3–N4
barrier: 0.81 ± 0.04 eV
reaction energy: 0.54 ± 0.04 eV

reactant: N#C[CH2:1][F:2].[Br-:3]
product: N#C[CH2:1][Br:3].[F-:2]
bonds: broken C1–F2; formed C1–Br3
barrier: 1.32 ± 0.02 eV
reaction energy: 1.29 ± 0.02 eV

reactant: F[CH2:1]C#[N:2].[Br-]
product: F[CH:1]=C=[NH:2].[Br-]
bonds: broken C1–H3; formed N2–H3
barrier: 2.51 ± 0.02 eV
reaction energy: 1.24 ± 0.02 eV

reactant: N#[C:2][CH2:1]F.[Br-:3]
product: F[CH2:1][Br:3].N#[C-:2]
bonds: broken C1–C2; formed C1–Br3
barrier: 3.78 ± 0.02 eV
reaction energy: 1.71 ± 0.02 eV

reactant: FC[CH2:1][F:2].[Br-:3]
product: FC[CH2:1][Br:3].[F-:2]
bonds: broken C1–F2; formed C1–Br3
barrier: 1.63 ± 0.02 eV
reaction energy: 1.32 ± 0.02 eV

reactant: F[CH2:1][CH2:2][F:3].[Br-]
product: F[CH:1]=[CH2:2].[Br-].[FH:3]
bonds: broken C1–H4, C2–F3; formed F3–H4
barrier: 2.94 ± 0.02 eV
reaction energy: -0.13 ± 0.02 eV

reactant: FC(F)(F)c1ccc([CH2:1][F:2])cc1.[Cl-:3]
product: FC(F)(F)c1ccc([CH2:1][Cl:3])cc1.[F-:2]
bonds: broken C1–F2; formed C1–Cl3
barrier: 1.53 ± 0.04 eV
reaction energy: 0.93 ± 0.04 eV

reactant: FCc1cc[c:1]([C:2](F)(F)F)cc1.[Cl-:3]
product: FCc1cc[c:1]([Cl:3])cc1.F[C-:2](F)F
bonds: broken C1–C2; formed C1–Cl3
barrier: 3.52 ± 0.04 eV
reaction energy: 2.76 ± 0.04 eV

reactant: FC[c:1]1[cH:2]cc(C(F)(F)F)c[cH:3]1.[Cl-]
product: FC/[CH:1]=[C:3]1/C=C(C(F)(F)F)C=[CH:2]1.[Cl-]
bonds: broken C1–C2, C3–H4; formed C1–H4, C2–C3
barrier: 6.07 ± 0.04 eV
reaction energy: 1.47 ± 0.04 eV

reactant: C[O-:2].O=[N+]([O-])c1ccc(CF)[cH:1]c1
product: C[OH:2].[O-][N+]([O-])=C1C=CC(CF)=[C:1]=C1
bonds: broken C1–H3; formed H3–O2
barrier: 0.23 ± 0.04 eV
reaction energy: 0.17 ± 0.04 eV

reactant: COC[CH2:1]C(=O)OC(C)=O.C[S-:2]
product: COC/[CH:1]=C(\[O-])OC(C)=O.C[SH:2]
bonds: broken C1–H3; formed H3–S2
barrier: 0.48 ± 0.04 eV
reaction energy: 0.19 ± 0.04 eV